Loss of hydrogen fluoride: 6 computed examples (gas phase, electronic energies; products apart; closed-shell steps only; from a machine-learned potential)

(barrier, reaction energy; kJ/mol)
- C[C@@]1(F)N[C@H](O)SCS1 → CC1=NC(O)SCS1.F: 168 ± 3, 39 ± 3
- C=CCC(C)(F)S → C=CCC(C)=S.F: 193 ± 2, 52 ± 2
- CC(C)=C(S)C(C)F → C=C(C)/C(S)=C/C.F: 238 ± 2, 53 ± 2
- FC[C@@H]1BN2SCC[C@@H]12 → C=C1BN2SCCC12.F: 251 ± 3, 52 ± 3
- CC[C@@H](C)[C@@]1(F)CN=C1C → CCC(C)C1=CN=C1C.F: 331 ± 3, 189 ± 3
- C[C@@H]1C(F)=NC[C@@H]1C → CC1=C=NCC1C.F: 449 ± 2, 341 ± 9